Lowest calculated barriers found (electronic energies, gas phase; products apart)

S=C=C=C1BCC1

| product | reaction energy (kcal/mol) | barrier (kcal/mol) |
|---|---|---|
| BC(=C=C=S)C=C | -1.0 ± 2.1 | 40.9 ± 2.1 |
| C=C[BH2-]C#CC#[S+] | 18.4 ± 2.1 | 51.8 ± 2.1 |

CCC(=C=S)NC

| product | reaction energy (kcal/mol) | barrier (kcal/mol) |
|---|---|---|
| C=[NH+]/C(=C/[S-])CC | 0.9 ± 0.5 | 32.6 ± 0.5 |
| CC/C([C]S)=N\C | 34.8 ± 0.5 | 44.8 ± 0.5 |
| CC/C(C=S)=N\C | -10.9 ± 0.5 | 47.5 ± 2.1 |
| C=N.CCC#CS | 28.4 ± 0.5 | 51.0 ± 0.5 |